Calculated barriers (electronic energies, gas phase; closed-shell steps only)

reaction, barrier (kcal/mol)
COC1=C(S)OCO1>>CC1(S)OCOC1=O,42.1 ± 2.1
COC1=C(S)OCO1>>CO[C@@]12OCO[C@@H]1S2,43.3 ± 0.6
C[C@@H]1C=C[C@H]1/C=N\S>>C/C=C/C=C/C=N\S,27.4 ± 0.6
C[C@@H]1C=C[C@H]1/C=N\S>>C\C=C/C=C\C=N/S,40.8 ± 0.6
C[C@@H]1C=C[C@H]1/C=N\S>>C[C@@H]1C[C@H]2SN=C[C@@H]12,55.8 ± 0.6
C=CC(=C)OC(C)Br>>Br.C=COC(=C)C=C,40.4 ± 0.6
C=CC(=C)OC(C)Br>>CC(Br)OC1=CCC1,46.4 ± 0.6
C=CC(=C)OC(C)Br>>C=CBr.C=CC(C)=O,54.1 ± 0.6
C=CC(=C)OC(C)Br>>C=C=CC.CC(=O)Br,58.4 ± 0.6
C=CC(=C)OC(C)Br>>C=CBr.C=CC(=C)O,74.2 ± 0.6
C=CC(=C)OC(C)Br>>C=CC(=O)CC(C)Br,76.8 ± 2.1
C=CC(=C)OC(C)Br>>C=C1O[C@@](C)(Br)[C@H]1C,91.5 ± 0.6
COC1(Cl)C=C1C>>COC1=C(C)C1Cl,23.0 ± 0.5
COC1(Cl)C=C1C>>C=O.CC1=C(Cl)C1,53.6 ± 0.5
COC1(Cl)C=C1C>>C=O.CC1C=C1Cl,56.4 ± 0.5
COC1(Cl)C=C1C>>CC1=CC1=O.CCl,59.6 ± 0.5
CC(C#CO)NS>>CC(C=C=O)[NH2+][S-],44.3 ± 0.5
CC(C#CO)NS>>CC1[C-]=C(O)[NH+]1S,48.9 ± 0.5
CC(C#CO)NS>>CC(C=C=O)NS,62.4 ± 0.5
CC(C#CO)NS>>CC(=C=C=O)NS.[H][H],72.4 ± 0.5
C=CC([O-])CC#N>>C=CCC=O.[C-]#N,59.2 ± 0.6